Isomers, calculated energies in kcal/mol (gas phase, no zero-point energy; best shapes found; ±0.5 kcal/mol)

O=C1CC=NC1Cl  0.0
N=C1C(=O)CC1Cl  16.1
[O-]C1=C(Cl)[NH+]=CC1  21.9
C=CNC(Cl)=C=O  31.3
CC(=O)C1(Cl)C=N1  31.5
O=C1C[C@H]2N[C@@]12Cl  32.4
C=C(O)C1(Cl)C=N1  43.7
O[C@@]12C[C@H]3N1[C@]32Cl  65.5